Computed reactions and their energies (gas phase, electronic energies; products apart; closed-shell steps only; from a machine-learned potential, ±0.5 kcal/mol)

CO[BH:2]N(C)N=[CH2:1] → CO/[B:2]=[N+](\C)[N-][CH3:1] ([1,4] hydrogen shift): broken B2–H3; formed C1–H3; ΔE 61.2 kcal/mol

C=NN(C)[BH:1][O:2][CH3:3] → C=NN(C)[BH2:1].[O:2]=[CH2:3] (loss of formaldehyde): broken B1–O2, C3–H4; formed B1–H4; ΔE 54.2 kcal/mol

COB[N:3](C)[N:2]=[CH2:1] → COB[NH:3]C.[CH:1]#[N:2] (loss of hydrogen cyanide): broken C1–H4, N2–N3; formed N3–H4; ΔE -13.2 kcal/mol

CN(B[O:2][CH3:3])N=[CH2:1] → C/[N+](B[O-:2])=N/[CH2:1][CH3:3] ([1,5] shift of a group): broken O2–C3; formed C1–C3; ΔE 18.0 kcal/mol